[R]C=CN(C)C with dimethylamine (addition): calculated barriers for 5 substituents R (gas phase, electronic energies; relative to separate molecules; closed-shell steps only; lowest routes found)

R = hydroxymethyl: CN(C)/C=C/CO.CNC → CN(C)C(CCO)N(C)C

barrier, kJ/mol
CNC.CO/C=C/N(C)C → COCC(N(C)C)N(C)C: 233 ± 3
CN(C)/C=C/CO.CNC → CN(C)C(CCO)N(C)C: 215 ± 3
CN(C)/C=C/P(C)C.CNC → CN(C)C(CP(C)C)N(C)C: 227 ± 3
CN(C)/C=C/CC#N.CNC → CN(C)C(CCC#N)N(C)C: 216 ± 3
CN(C)/C=C/F.CNC → CN(C)C(CF)N(C)C: 222 ± 9